Easiest reactions found, calculated (gas phase, no zero-point energy; reactants and products apart; closed-shell steps only)

reaction, barrier, reaction energy (kcal/mol)
OC/C=C\CC1(Br)CNC1 >> Br.OC/C=C\C=C1CNC1  56.1 ± 0.7  +19.3 ± 0.7
OC/C=C\CC1(Br)CNC1 >> BrC1(CCC2CO2)CNC1  73.1 ± 0.7  +9.8 ± 0.7
OC/C=C\CC1(Br)CNC1 >> C=C=CCC1(Br)CNC1.O  81.4 ± 0.7  +20.5 ± 0.7
OC/C=C\CC1(Br)CNC1 >> C=CCC1(Br)CNC1.C=O  88.2 ± 0.7  +18.9 ± 0.7
OC/C=C\CC1(Br)CNC1 >> OCC1CCC2(Br)CN1C2  94.9 ± 0.7  -16.2 ± 0.7
OC/C=C\CC1(Br)CNC1 >> OC[C@H]1CC[C@@]2(Br)CN[C@@H]12  99.3 ± 0.7  -21.9 ± 0.7
C=CO/C(CC)=N\CC >> C/C=N\[C@]1(CC)O[C@@H]1C  50.7 ± 0.6  +3.7 ± 0.6
C=CO/C(CC)=N\CC >> CC=C=NCC.CC=O  52.4 ± 0.6  +19.4 ± 0.6
C=CO/C(CC)=N\CC >> C=CO/C(=C\C)NCC  64.0 ± 0.6  +7.0 ± 0.6
C=CO/C(CC)=N\CC >> C=C.C=COC(=N)CC  72.5 ± 0.7  +16.3 ± 0.6
C=CNCCF.NOC1(S)CO1 >> C/C=N/CCF.NOC(=S)CO  11.3 ± 0.8  -28.8 ± 0.8
C=CNCCF.NOC1(S)CO1 >> FCCNCCNOC1(S)CO1  73.5 ± 0.8  -14.8 ± 0.9
C[C@H]1CO[C@H](O)C1=C=O >> CC1COC=C1C(=O)O  37.1 ± 0.4  -26.3 ± 0.4
C[C@H]1CO[C@H](O)C1=C=O >> CC(CO)C(=C=O)C=O  43.0 ± 0.4  -2.7 ± 0.4
C[C@H]1CO[C@H](O)C1=C=O >> CC(C#CO)COC=O  49.1 ± 0.4  +23.7 ± 0.4
C[C@H]1CO[C@H](O)C1=C=O >> CC(C=C=O)COC=O  53.5 ± 0.4  -6.8 ± 0.4
C[C@H]1CO[C@H](O)C1=C=O >> CC(C=O)/C(C=O)=C\O  68.4 ± 0.4  -3.7 ± 0.4
C[C@H]1CO[C@H](O)C1=C=O >> C=C(C)C(=C=O)C(O)O  85.3 ± 0.4  +2.5 ± 0.4
C[C@H]1CO[C@H](O)C1=C=O >> O=C1C[C@H]2CO[C@H](O)[C@H]12  94.6 ± 0.4  +22.7 ± 0.4
C/C(=N\C(C)N)C(S)=C=O >> C/C(NC(C)N)=C(/[S-])C#[O+]  10.8 ± 0.7  -2.4 ± 0.7
C/C(=N\C(C)N)C(S)=C=O >> C.C=C(/N=C\N)C(S)=C=O  76.7 ± 0.8  +11.8 ± 0.7
C/N=C(/Br)C(C)(O)F >> C/N=C(/Br)C(C)=O.F  44.3 ± 0.6  +7.4 ± 0.6
C/N=C(/Br)C(C)(O)F >> C=C(O)/C(Br)=N\C.F  56.4 ± 0.6  +18.5 ± 0.6
C/N=C(/Br)C(C)(O)F >> C=N/C(Br)=C(\C)O.F  60.8 ± 0.6  +7.8 ± 0.6
C/N=C(/Br)C(C)(O)F >> C=N/C(Br)=C(/C)O.F  63.2 ± 0.6  +7.7 ± 0.6
CCSC(N)=S.O=C1COPO1 >> CCSC(N)SP1OCC(=O)O1  34.5 ± 0.9  -19.4 ± 0.8
CCSC(N)=S.O=C1COPO1 >> CCSC(=N)SC1(O)COPO1  36.0 ± 0.8  +8.1 ± 0.8
CCSC(N)=S.O=C1COPO1 >> CCSC([S-])[NH2+]P1OCC(=O)O1  40.8 ± 0.8  +14.2 ± 0.8
CCSC(N)=S.O=C1COPO1 >> CCSC(N)(S)P1OCC(=O)O1  55.6 ± 0.8  -4.7 ± 0.8
CC1SOOC1=O >> CC=S=O.O=C=O  3.5 ± 0.5  -66.5 ± 0.5